Computed reactions, easiest found (gas phase, electronic energies; reactants and products apart; closed-shell steps only)

reaction, barrier, reaction energy (kcal/mol)
C=C=NP1CC1.CN1N=C(N)S1 >> CN1C/C(=N/P2CC2)N1C(N)=S  27 ± 1  -41 ± 1
COC(Br)(C#N)C1=COC1 >> C=C(C=O)C(Br)(C#N)OC  27 ± 1  -25 ± 1
COC(Br)(C#N)C1=COC1 >> C=O.N#CC(Br)=C1COC1  51 ± 1  8 ± 1
COC(Br)(C#N)C1=COC1 >> C=O.N=C=C(Br)C1=COC1  64 ± 1  33 ± 1
COC(Br)(C#N)C1=COC1 >> C#CC(Br)(C#N)OC.C=O  73 ± 1  27 ± 1
CN1CC(=C=O)C(F)=CS1 >> C=NC.O=C=C=C(F)C=S  44 ± 1  43 ± 1
CN1CC(=C=O)C(F)=CS1 >> C=[N+]1C/C(=C/[O-])C(F)=CS1  49 ± 1  34 ± 1
CN1CC(=C=O)C(F)=CS1 >> C=NCC(=C=O)C(F)C=S  58 ± 1  14 ± 1
CN1CC(=C=O)C(F)=CS1 >> CN1CC2=C(F)C(S1)C2=O  66 ± 1  51 ± 1
CN1CC(=C=O)C(F)=CS1 >> C/N=C/C(=C=O)C(F)C=S  79 ± 1  7 ± 1
CCC/C(CC)=C(/O)CC >> CCCC(CC)C(=O)CC  64 ± 1  -9 ± 1
CCC/C(CC)=C(/O)CC >> C.C=C(CCC)C(=O)CC  64 ± 1  7 ± 1
CCC/C(CC)=C(/O)CC >> CC=C=C(CC)CCC.O  84 ± 1  26 ± 1
CCC/C(CC)=C(/O)CC >> CC.CCCC(=C=O)CC  92 ± 1  18 ± 1
CCC/C(CC)=C(/O)CC >> C.C=C/C(CC)=C(/O)CC  98 ± 2  17 ± 1
OC(F)/C=C\Cc1ccccc1 >> F.O=C/C=C\Cc1ccccc1  42 ± 1  7 ± 1
OC(F)/C=C\Cc1ccccc1 >> C=CCc1ccccc1.O=CF  81 ± 1  7 ± 1
OC(/C=C/C1CCC1)c1ccc(F)cc1 >> Fc1ccccc1.O=C/C=C/C1CCC1  89 ± 1  11 ± 1
CC(P)ONCCl >> C=NOC(C)P.Cl  34 ± 1  8 ± 1
CC(P)ONCCl >> CC=P.ONCCl  57 ± 1  15 ± 1
CC(P)ONCCl >> CC(O)P.N=CCl  62 ± 1  -21 ± 1
CC(P)ONCCl >> C=CP.ONCCl  68 ± 1  18 ± 1
C=CC(SC#N)c1ccccc1 >> S=C=NC/C=C/c1ccccc1  21 ± 1  -6 ± 1
C=CC(SC#N)c1ccccc1 >> C#N.C=CC(=S)c1ccccc1  78 ± 2  17 ± 1
C=CC(SC#N)c1ccccc1 >> C=C[C@@H]1SC2=N[C@H]3C=C[C@@H]2C1=C3  80 ± 1  74 ± 1
O=[N+]([O-])/C=C\C(O)O >> [O-]/[N+](O)=C/[C@@H]1O[C@@H]1O  41 ± 1  24 ± 1
O=[N+]([O-])/C=C\C(O)O >> [O-]/[N+](O)=C/C=C(O)O  46 ± 1  0 ± 1
O=[N+]([O-])/C=C\C(O)O >> O.O=C/C=C\[N+](=O)[O-]  47 ± 1  11 ± 1
O=[N+]([O-])/C=C\C(O)O >> [O-][N+]1=CC(C(O)O)O1  49 ± 1  16 ± 1
O=[N+]([O-])/C=C\C(O)O >> C=C[N+](=O)[O-].O=CO  58 ± 1  -2 ± 1
O=[N+]([O-])/C=C\C(O)O >> O=NO/C=C\C(O)O  61 ± 1  -1 ± 1
O=[N+]([O-])/C=C\C(O)O >> [O-][N+](O)=C=CC(O)O  66 ± 1  36 ± 1
C=C[C@@H](O)[C@H]1CO1 >> C=CC(O)CC=O  62 ± 2  -23 ± 1
C=C[C@@H](O)[C@H]1CO1 >> C=CC(O)C(C)=O  63 ± 2  -29 ± 1
C=C[C@@H](O)[C@H]1CO1 >> C=C/C(O)=C\CO  64 ± 1  -17 ± 1
C=C[C@@H](O)[C@H]1CO1 >> O=CCC/C=C\O  64 ± 1  -24 ± 1
C=C[C@@H](O)[C@H]1CO1 >> O[C@H]1[C@H]2COC[C@@H]12  65 ± 2  -10 ± 1
C=C[C@@H](O)[C@H]1CO1 >> OC/C=C/C1CO1  69 ± 1  1 ± 1
C=C1CC[C@@H](S)[C@@H](C)C1 >> C[C@H]1C[C@]2(C)CC[C@H]1S2  59 ± 1  -10 ± 1
C=C1CC[C@@H](S)[C@@H](C)C1 >> C=C(C)CC(C)C(=C)S  68 ± 1  19 ± 1
C=C1CC[C@@H](S)[C@@H](C)C1 >> C=C(CCC)CCC=S  76 ± 1  21 ± 1
N#CC/C=C/C(O)B(O)O >> [NH+]#CC/C=C/C(O)=[B-](O)O  62 ± 1  55 ± 1
N#CC/C=C/C(O)B(O)O >> N#CCC=C=CB(O)O.O  78 ± 1  18 ± 1
N#CC/C=C/C(O)B(O)O >> OB(O)[C@@H](O)[C@H]1C=CC=N1  78 ± 2  -4 ± 1
N#CC/C=C/C(O)B(O)O >> N#CC[C@@H]1C[C@H](O)B(O)O1  79 ± 1  -4 ± 1
N#CC/C=C/C(O)B(O)O >> N#C/C=C\C=C\O.OBO  93 ± 1  23 ± 1
N#CC/C=C/C(O)B(O)O >> C=CCC#N.O=CB(O)O  93 ± 1  20 ± 1
N#CC/C=C/C(O)B(O)O >> N=C1CC=C1C(O)B(O)O  102 ± 1  20 ± 1